Calculated reactions, lowest barriers found (gas phase, electronic energies; products apart; from a machine-learned potential)

reaction, reaction energy, barrier (kcal/mol)
C/C(=C/N=C(/C)N)SS -> CC(=[NH2+])N/C=C(/C)S[S-] | +4.4 ± 0.7 | 8.4 ± 0.7
C/C(=C/N=C(/C)N)SS -> CC(=N)/N=C\C(C)SS | +6.4 ± 0.6 | 35.4 ± 0.6
C/C(=C/N=C(/C)N)SS -> CC(=S)/C=N\C(C)(N)S | +21.6 ± 0.6 | 38.1 ± 0.6
C/C(=C/N=C(/C)N)SS -> C[C@@H]1C=N[C@](C)(N)SS1 | -3.1 ± 0.6 | 44.8 ± 0.6
C/C(=C/N=C(/C)N)SS -> CC(=S)/C=N/C(C)(N)S | +11.9 ± 0.6 | 50.6 ± 2.1
C/C(=C/N=C(/C)N)SS -> C[C@@]1(SS)C=N[C@@]1(C)N | +16.5 ± 0.6 | 50.8 ± 0.6
C=CSC(=C/C)/N=C/Cl -> C=CSC1=N[C@@H](Cl)[C@H]1C | +1.4 ± 0.6 | 36.8 ± 0.6
C=CSC(=C/C)/N=C/Cl -> C=CS/C(C=C)=N/CCl | +2.9 ± 0.6 | 39.7 ± 0.7
C=CSC(=C/C)/N=C/Cl -> C/C=C1\[N-]C(Cl)CC=[S+]1 | +18.9 ± 2.1 | 41.7 ± 2.1
C=CSC(=C/C)/N=C/Cl -> C#C.CCC(=S)/N=C/Cl | +33.2 ± 0.6 | 60.5 ± 0.6
C=CSC(=C/C)/N=C/Cl -> CC#C/N=C/Cl.CC=S | +38.6 ± 0.6 | 65.8 ± 0.6